Calculated reaction path (electronic energies, gas phase; ±0.5 kcal/mol)

O=C(O)C/C=C\Oc1ccccc1 → C/C=C\Oc1ccccc1.O=C=O (loss of carbon dioxide)

Reactant (Å):
C -0.63 -0.34 1.25
C -1.93 -0.59 1.17
C -2.84 0.08 0.19
O -0.04 0.63 0.48
C 1.27 0.43 0.13
C 1.82 -0.83 -0.04
C 3.15 -0.95 -0.42
C 3.93 0.18 -0.63
C 3.37 1.44 -0.47
C 2.04 1.57 -0.08
C -3.86 -0.89 -0.39
O -4.04 -2.01 -0.02
O -4.61 -0.38 -1.40
H 0.03 -0.84 1.95
H -2.35 -1.32 1.84
H -3.41 0.88 0.67
H -2.27 0.54 -0.61
H 1.21 -1.71 0.10
H 3.58 -1.93 -0.55
H 4.96 0.08 -0.92
H 3.96 2.33 -0.63
H 1.58 2.54 0.06
H -4.33 0.53 -1.58

Transition state (Å), 70.5 kcal/mol above it:
C -0.57 -0.50 1.01
C -1.89 -0.59 1.21
C -2.89 0.27 0.54
O -0.05 0.48 0.21
C 1.28 0.37 -0.15
C 1.88 -0.86 -0.42
C 3.22 -0.89 -0.80
C 3.94 0.29 -0.93
C 3.31 1.51 -0.68
C 1.98 1.55 -0.29
C -4.33 -0.90 0.12
O -4.71 -1.50 1.06
O -4.50 -0.72 -1.11
H 0.15 -1.13 1.51
H -2.24 -1.34 1.90
H -3.45 0.91 1.21
H -2.39 0.93 -0.19
H 1.31 -1.77 -0.34
H 3.69 -1.83 -1.00
H 4.98 0.27 -1.23
H 3.87 2.44 -0.79
H 1.48 2.49 -0.08
H -3.49 -0.04 -0.65

Product (Å), at -11.3 kcal/mol:
C -0.54 -0.29 1.01
C -1.85 -0.47 0.84
C -2.73 0.40 0.01
O 0.11 0.79 0.47
C 1.41 0.61 0.08
C 1.92 -0.64 -0.28
C 3.25 -0.73 -0.69
C 4.05 0.40 -0.76
C 3.52 1.64 -0.41
C 2.20 1.75 0.01
C -5.19 -2.00 -0.03
O -4.90 -2.16 1.08
O -5.49 -1.85 -1.14
H 0.07 -0.93 1.63
H -2.29 -1.30 1.37
H -3.57 0.78 0.60
H -2.18 1.25 -0.39
H 1.29 -1.51 -0.26
H 3.64 -1.69 -0.98
H 5.08 0.32 -1.08
H 4.14 2.53 -0.46
H 1.78 2.70 0.30
H -3.15 -0.15 -0.83

Bond lengths, start to saddle to product (Å; atoms in order): C3–C11 1.51, 1.90, 3.44; O13–H23 0.96, 1.31, 2.90; C3–H23 2.36, 1.37, 1.09